Calculated start, saddle point and product (electronic energies, gas phase; machine-learned potential, ±0.6 kcal/mol)

C#CO/C(=C/O)NC → C=C=O.CN=C=CO (loss of ketene)

15
reactant, positions in Å
C 0.887 -1.547 2.414
C 0.611 -0.494 1.902
O 0.272 0.643 1.359
C 0.410 0.660 -0.055
C 1.022 1.709 -0.600
O 1.127 1.882 -1.938
N -0.169 -0.361 -0.811
C -1.604 -0.550 -0.582
H 1.156 -2.453 2.895
H 1.468 2.492 -0.009
H 0.694 1.115 -2.339
H 0.330 -1.233 -0.684
H -1.955 -1.359 -1.215
H -1.839 -0.784 0.458
H -2.126 0.362 -0.862

15
transition state, 32.0 kcal/mol above the reactant
C 0.861 -1.567 1.765
C 0.859 -0.320 1.928
O 0.725 0.872 1.727
C 0.288 0.632 -0.444
C 0.892 1.737 -0.815
O 1.108 2.103 -2.110
N -0.214 -0.534 -0.471
C -1.671 -0.700 -0.345
H 1.066 -2.506 2.225
H 1.231 2.451 -0.085
H 0.845 1.389 -2.698
H 0.349 -1.241 0.190
H -1.960 -1.612 -0.859
H -1.924 -0.778 0.710
H -2.172 0.156 -0.785

15
product, -8.5 kcal/mol relative to the reactant
C 1.163 -1.472 2.024
C 1.067 -0.168 2.126
O 0.975 0.988 2.209
C 0.062 0.517 -0.897
C 0.780 1.604 -1.079
O 1.140 2.126 -2.303
N -0.483 -0.570 -0.700
C -1.940 -0.635 -0.570
H 1.542 -2.041 2.854
H 1.120 2.183 -0.238
H 0.896 1.506 -2.993
H 0.866 -1.925 1.091
H -2.316 -1.348 -1.300
H -2.173 -1.017 0.422
H -2.417 0.334 -0.714

Bond lengths, start to saddle to product (Å; atoms in order): O3-C4 1.42, 2.23, 3.27; N7-H12 1.01, 1.12, 2.62; C1-H12 3.16, 1.69, 1.08


CCOC(=N)C#CC=N → C=C.N=CC#CC(N)=O (loss of ethylene)

17
reactant, positions in Å
C -2.200 1.805 1.096
C -1.734 1.662 -0.334
O -0.407 1.104 -0.397
C -0.326 -0.229 -0.320
N -1.342 -0.985 -0.196
C 1.042 -0.679 -0.401
C 2.172 -1.106 -0.460
C 3.521 -1.591 -0.531
N 3.901 -2.772 -0.223
H -1.510 2.428 1.661
H -2.277 0.832 1.573
H -3.183 2.275 1.113
H -1.632 2.630 -0.818
H -2.406 1.032 -0.910
H -1.050 -1.955 -0.179
H 4.270 -0.884 -0.874
H 3.102 -3.328 0.081

17
transition state, 48.0 kcal/mol above the reactant
C -2.184 1.639 0.939
C -1.706 2.083 -0.305
O -0.813 0.664 -1.245
C -0.466 -0.275 -0.465
N -1.331 -0.789 0.388
C 0.918 -0.714 -0.485
C 2.056 -1.124 -0.519
C 3.411 -1.596 -0.565
N 3.793 -2.777 -0.257
H -1.642 1.958 1.820
H -1.906 0.350 0.829
H -3.261 1.580 1.051
H -0.805 2.671 -0.366
H -2.387 2.202 -1.132
H -0.888 -1.411 1.055
H 4.162 -0.884 -0.893
H 2.992 -3.339 0.029

17
product, 3.8 kcal/mol relative to the reactant
C -3.110 2.155 1.341
C -2.759 2.290 0.063
O 0.102 0.960 -1.356
C 0.352 0.108 -0.529
N -0.407 -0.144 0.562
C 1.531 -0.752 -0.645
C 2.514 -1.445 -0.772
C 3.687 -2.258 -0.931
N 3.721 -3.532 -0.834
H -2.522 2.595 2.135
H -1.215 0.434 0.729
H -3.999 1.611 1.630
H -1.869 2.828 -0.229
H -3.348 1.855 -0.732
H -0.135 -0.843 1.226
H 4.611 -1.734 -1.154
H 2.791 -3.892 -0.625

Changing bonds at start, saddle and product (Å; atoms numbered as listed): C1-H11 1.09, 1.32, 2.63; C2-O3 1.44, 1.92, 3.46; N5-H11 2.70, 1.35, 1.01


CCC(O)(O)C(C)[SiH3] → C/C=C(/O)CC.O[SiH3]

22
reactant, positions in Å
C -0.205 2.047 -0.644
C -1.245 1.022 -0.222
C -0.759 -0.087 0.702
O -1.848 -0.930 1.027
O -0.299 0.559 1.877
C 0.313 -1.025 0.132
C 0.054 -1.424 -1.323
Si 2.093 -0.488 0.455
H -0.678 2.843 -1.218
H 0.568 1.605 -1.269
H 0.277 2.491 0.224
H -2.047 1.530 0.322
H -1.699 0.551 -1.093
H -2.573 -0.369 1.315
H -0.111 -0.127 2.524
H 0.220 -1.936 0.737
H 0.725 -2.228 -1.622
H -0.970 -1.777 -1.447
H 0.211 -0.591 -2.008
H 2.417 0.873 -0.004
H 2.413 -0.601 1.892
H 2.958 -1.440 -0.277

22
transition state, 38.4 kcal/mol above the reactant
C -0.499 1.963 -0.626
C -1.459 0.869 -0.179
C -0.890 -0.361 0.464
O -1.664 -0.952 1.369
O 0.466 0.539 1.683
C 0.139 -1.179 -0.100
C 0.296 -1.247 -1.608
Si 1.785 -0.402 0.803
H -1.059 2.727 -1.163
H 0.278 1.587 -1.283
H -0.016 2.407 0.237
H -2.192 1.298 0.508
H -2.024 0.488 -1.037
H -2.265 -0.306 1.754
H 0.475 0.423 2.638
H 0.074 -2.174 0.344
H 1.233 -1.756 -1.831
H -0.515 -1.803 -2.081
H 0.347 -0.264 -2.071
H 2.297 0.768 0.055
H 2.451 -0.627 2.125
H 2.554 -1.502 0.086

22
product, -9.1 kcal/mol relative to the reactant
C -0.292 1.879 -0.493
C -1.337 0.771 -0.638
C -0.795 -0.590 -0.327
O -0.528 -0.826 1.002
O 0.804 0.888 2.796
C -0.558 -1.580 -1.191
C -0.779 -1.545 -2.669
Si 2.155 0.004 2.423
H -0.734 2.849 -0.718
H 0.536 1.713 -1.182
H 0.115 1.925 0.516
H -2.175 0.967 0.037
H -1.740 0.782 -1.647
H -0.542 -0.002 1.500
H 0.668 1.105 3.717
H -0.161 -2.496 -0.770
H 0.147 -1.774 -3.200
H -1.513 -2.291 -2.980
H -1.123 -0.575 -3.019
H 2.325 0.115 0.971
H 3.322 0.583 3.119
H 2.015 -1.401 2.836

Changing bonds at start, saddle and product (Å; atoms numbered as listed): C3-O5 1.42, 2.03, 3.81; C6-Si8 1.89, 2.03, 4.79; O5-Si8 2.97, 1.84, 1.66